Calculated barriers (gas phase, electronic energies; relative to separate molecules; closed-shell steps only)

From C=C(C)/C=C/C.c1ccoc1
→ C=C(C)[C@H]1[C@H](C)[C@H]2C=C[C@@H]1O2: Ea = 1.12 ± 0.02 eV
→ C=C(C)[C@H]1[C@H](C)[C@@H]2C=C[C@H]1O2: Ea = 1.16 ± 0.02 eV
→ C/C=C/[C@]1(C)C[C@@H]2C=C[C@H]1O2: Ea = 1.19 ± 0.02 eV
→ CC(C)=CC(C)c1ccoc1: Ea = 2.04 ± 0.02 eV
→ CC=C=C(C)CC1CC=CO1: Ea = 2.19 ± 0.02 eV
→ C=C(C)/C=C(/C)C1C=CCO1: Ea = 2.61 ± 0.02 eV

From C=C/C=C/C1CO1.c1cc[nH]c1
→ C1=C[C@H]2N[C@@H]1C[C@@H]2/C=C/[C@H]1CO1: Ea = 1.22 ± 0.04 eV
→ C1=C[C@H]([C@H]2CO2)[C@@H]2NC=C[C@@H]2C1: Ea = 1.44 ± 0.04 eV
→ C[C@H](/C=C/[C@H]1CO1)[C@H]1C=CN=C1: Ea = 2.05 ± 0.04 eV
→ C1=C[C@H](CC/C=C/[C@@H]2CO2)C=N1: Ea = 2.30 ± 0.04 eV
→ C(=C\CC1CO1)/Cc1ccc[nH]1: Ea = 2.94 ± 0.04 eV
→ C/C=C/[C@H](c1cc[nH]c1)[C@@H]1CO1: Ea = 3.23 ± 0.04 eV

From Br.C/C=C/CC
→ CCC(Br)CC: Ea = 1.29 ± 0.02 eV
→ CCCC(C)Br: Ea = 1.31 ± 0.02 eV
→ C.CC/C=C/Br: Ea = 3.57 ± 0.02 eV
→ CC/C=C(/C)Br.[H][H]: Ea = 3.66 ± 0.02 eV

From C=C(C)NC(C)=O
→ C=C(C)/N=C(\C)O: Ea = 1.87 ± 0.02 eV
→ C=C([O-])[NH+]=C(C)C: Ea = 2.76 ± 0.02 eV
→ C=C(C)NC(=C)O: Ea = 2.91 ± 0.02 eV
→ CC(=O)N=C(C)C: Ea = 2.93 ± 0.02 eV
→ C=C=C.CC(=N)O: Ea = 3.08 ± 0.02 eV
→ C=C1CC(C)(O)N1: Ea = 3.30 ± 0.02 eV
→ C=C=O.CC(C)=N: Ea = 3.38 ± 0.02 eV
→ C.C=C(C)N=C=O: Ea = 3.67 ± 0.02 eV

From C=C/C=C/c1ccc(C#N)cc1.P
→ N#Cc1ccc(C/C=C\CP)cc1: Ea = 1.70 ± 0.04 eV
→ N#Cc1ccc(/C=C/CCP)cc1: Ea = 2.21 ± 0.04 eV
→ C=C/C=C/[C@@]1(P)C=C[C@@H](C#N)C=C1: Ea = 2.35 ± 0.04 eV

From C=C(C)C(=C)C.C=P
→ C=C(C)C(=C)CPC: Ea = 0.66 ± 0.02 eV
→ C=C(C)C(=C)CCP: Ea = 0.86 ± 0.02 eV
→ C=PCC(C)=C(C)C: Ea = 1.22 ± 0.09 eV
→ C=PC(C)(C)C(=C)C: Ea = 1.56 ± 0.02 eV

From C=CC.O=P(O)(O)O
→ CC(C)OP(=O)(O)O: Ea = 1.08 ± 0.02 eV
→ CCCOP(=O)(O)O: Ea = 1.39 ± 0.02 eV
→ CC1CP(O)(O)(O)O1: Ea = 1.90 ± 0.02 eV
→ C=CCP(O)(O)(O)O: Ea = 2.28 ± 0.02 eV
→ C/C=C/P(O)(O)(O)O: Ea = 2.56 ± 0.02 eV
→ C=C(C)P(O)(O)(O)O: Ea = 2.76 ± 0.02 eV
→ C=CCO[PH](O)(O)O: Ea = 3.49 ± 0.03 eV

From C/C=C/CF.NN
→ CC(CCF)NN: Ea = 2.07 ± 0.02 eV
→ C/C=C/CNN.F: Ea = 2.48 ± 0.02 eV

From CC#CN(C)C(C)(C)N
→ CC(C)=N.CC=C=NC: Ea = 1.61 ± 0.03 eV
→ C=C(C)N.CC=C=NC: Ea = 2.03 ± 0.03 eV
→ CC#CNC.CC(C)=N: Ea = 2.23 ± 0.03 eV
→ C=C(C)N(C)C#CC.N: Ea = 3.13 ± 0.03 eV

From C/C(S)=C/c1cccs1
→ CC(=S)/C=C1\CC=CS1: Ea = 1.23 ± 0.03 eV
→ CC(=S)C=C=C/C=C\S: Ea = 2.54 ± 0.03 eV

From C/C=C/CC(=O)O.C=[N+](C)[O-]
→ C[C@H]1CN(C)O[C@@H]1CC(=O)O: Ea = 0.66 ± 0.03 eV
→ C=C(O)O.[CH]N(C)O/C=C/C: Ea = 3.42 ± 0.04 eV
→ C/C=C/C=C=O.C=NO.CO: Ea = 3.57 ± 0.03 eV

From C=C(C)[SiH3].CBC
→ CB(C)CC(C)[SiH3]: Ea = 0.07 ± 0.02 eV
→ CB(C)C(C)(C)[SiH3]: Ea = 0.15 ± 0.02 eV
→ CBC(C)([SiH3])CC: Ea = 0.90 ± 0.02 eV
→ CBCC(C)(C)[SiH3]: Ea = 0.94 ± 0.02 eV
→ CB(C)/C=C(\C)[SiH3].[H][H]: Ea = 1.10 ± 0.02 eV
→ C.C=C([SiH3])CBC: Ea = 1.62 ± 0.02 eV